Isomers, calculated energies in kcal/mol (gas phase, no zero-point energy; best shapes found; from a machine-learned potential)

NN1C=CC(=S)N(N)C1(F)Cl  0.0
NN1[C@H]2C=C(S)N(N2)[C@@]1(F)Cl  37.2 ± 0.8
NN1C=C=C(S)N(N)C1(F)Cl  57.5 ± 0.8

---

CNC(=N)CP(C)C  0.0
CN/C(N)=C\P(C)C  7.6 ± 0.6
C[NH2+]/C([NH-])=C\P(C)C  37.9 ± 0.6
C[N-]/C([NH3+])=C\P(C)C  49.9 ± 0.6

---

CO[Si@H](Br)[C@@H](C)F  0.0
CO[SiH2]C(C)(F)Br  35.2 ± 0.5
CO[SiH2]C(F)CBr  40.5 ± 0.5

---

CC1CCSCCP1  0.0
CC(CCS)P1CC1  10.7 ± 0.6
C/C=P/C(C)CCS  13.1 ± 0.6
C=CPC(C)CCS  15.5 ± 0.6

---

O=C(S)C(=O)CCl  0.0
O=C1SC1(Cl)CO  18.1 ± 0.5
O=C(S)C1(Cl)CO1  23.2 ± 0.5
OC(=S)C1(Cl)CO1  26.5 ± 0.5
SC1=C(Cl)OCO1  29.3 ± 0.5
O[C@]1(S)[C@H]2O[C@]21Cl  76.9 ± 0.5

---

C=C(C(C)=O)/C(C)=N/C  0.0
C=C(NC)C(=C)C(C)=O  1.2 ± 0.6
C=C1/C(=N/C)CC1(C)O  15.9 ± 0.6
C=C=C(CC(C)=O)NC  16.6 ± 0.6

---

CCOC(=O)OCC=N  0.0
C/C=N/OC(=O)OCC  24.7 ± 0.6
C=CNOC(=O)OCC  35.8 ± 0.6

---

CC1=CC[SiH](O)S1  0.0
CC(=S)[C@H]1C[Si@@H]1O  47.8 ± 0.5
C/C(S)=C/C[Si-]=[OH+]  54.0 ± 0.5
C=C(S)[C@H]1C[Si@@H]1O  58.1 ± 0.5

---

C=CN(O)CCC(=O)C(C)=S  0.0
C=CN(O)CCC(=O)C(=C)S  1.3 ± 2.1
C=CN([O-])CCC(=O)C(C)=[SH+]  22.2 ± 2.1

---

C1PC2CP12  0.0
CC1P2C=[PH]12  1.4 ± 0.3
CC1P=CP1  1.8 ± 0.3
C=PCC=P  15.9 ± 0.4